Easiest reactions found, calculated (electronic energies, gas phase; from a machine-learned potential, ±0.6 kcal/mol)

reaction, barrier, reaction energy (kcal/mol)
C=C1OCC(C)(O)N1N>>CC(=O)CO/C(C)=N/N  45.7  -2.4
C=C1OCC(C)(O)N1N>>C=C(O)COC(=C)NN  79.5  21.4